C#C/C=N\C with 9 partners: lowest computed barriers found (gas phase, electronic energies; reactants and products apart; closed-shell steps only; from a machine-learned potential)

cyclopentadiene: C/N=C\C1=C[C@@H]2C=C[C@H]1C2, barrier 0.83 ± 0.03 eV, ΔE -1.42 ± 0.03 eV
1,3-butadiene: C/N=C\C1=CCC=CC1, barrier 0.95 ± 0.03 eV, ΔE -2.49 ± 0.03 eV
furan: C/N=C\C1=C[C@@H]2C=C[C@H]1O2, barrier 1.09 ± 0.03 eV, ΔE -0.54 ± 0.03 eV
vinyl alcohol: C/N=C\C=C\CC=O, barrier 1.13 ± 0.02 eV, ΔE -1.97 ± 0.02 eV
phenol: C=C(/C=N\C)C1C=CC=CC1=O, barrier 1.40 ± 0.04 eV, ΔE -0.66 ± 0.04 eV
methyl vinyl ether: C#C[C@@H](N=C)[C@@H](C)OC, barrier 1.57 ± 0.03 eV, ΔE -0.87 ± 0.03 eV
methylborane: CBC=C=CNC, barrier 2.00 ± 0.02 eV, ΔE -1.60 ± 0.02 eV
hydroxyborane: C#CBO.[C-]#[N+]C.[H][H], barrier 2.28 ± 0.02 eV, ΔE +0.64 ± 0.02 eV
methanethiol: C#CCN(C)SC, barrier 2.50 ± 0.09 eV, ΔE -0.30 ± 0.02 eV